Easiest reactions found, calculated (electronic energies, gas phase; reactants and products apart; closed-shell steps only)

**COC1CN1CCF**

| product | barrier (kJ/mol) | reaction energy (kJ/mol) | kind |
|---|---|---|---|
| CO/C(C)=N\CCF | 261 ± 9 | -112 ± 2 |  |
| CO/C(C)=N/CCF | 268 ± 9 | -131 ± 2 |  |
| C=CN1CC1OC.F | 278 ± 2 | 40 ± 2 | loss of hydrogen fluoride |
| COC1[CH-][NH+]1CCF | 283 ± 2 | 208 ± 2 | [1,2] hydrogen shift |
| CO.FC[CH-][N+]1=CC1 | 367 ± 3 | 250 ± 2 | loss of methanol |


**Br.COC(=O)OCNC(C)=O**

| product | barrier (kJ/mol) | reaction energy (kJ/mol) | kind |
|---|---|---|---|
| COC(O)(Br)OCNC(C)=O | 87 ± 3 | 36 ± 3 | addition |
| CC(=O)NCBr.COC(=O)O | 119 ± 3 | -10 ± 3 |  |
| CC(=O)NCO.COC(=O)Br | 149 ± 3 | 45 ± 3 |  |